Calculated start, saddle point and product (electronic energies, gas phase; machine-learned potential, ±0.5 kcal/mol)

CC#C/N=C(/C)N → CC=C=NC(C)=N ([1,5] hydrogen shift)

Start (Å)
C 3.1 -1.3 -0.3
C 1.8 -0.9 0.1
C 0.6 -0.7 0.5
N -0.6 -0.4 1.0
C -1.3 0.5 0.3
C -2.7 0.8 0.7
N -0.9 1.1 -0.8
H 3.1 -2.2 -0.9
H 3.7 -1.5 0.6
H 3.6 -0.5 -0.9
H -2.9 0.2 1.6
H -2.7 1.9 1.0
H -3.4 0.6 -0.0
H 0.0 0.8 -1.2
H -1.5 1.5 -1.4

Saddle point (Å), 37.6 kcal/mol above the start
C 2.9 -1.0 -0.5
C 1.5 -0.7 -0.2
C 0.6 -0.7 0.7
N -0.6 -0.5 1.2
C -1.3 0.4 0.3
C -2.6 0.8 0.8
N -0.7 0.7 -0.8
H 3.0 -1.8 -1.2
H 3.5 -1.1 0.4
H 3.3 -0.1 -1.0
H -3.0 0.1 1.5
H -2.5 1.8 1.3
H -3.3 0.9 -0.0
H 0.6 -0.1 -0.8
H -1.3 1.3 -1.4

Product (Å), 2.1 kcal/mol from the start
C 2.8 -0.7 -0.0
C 1.5 -1.0 -0.9
C 0.3 -0.9 -0.4
N -0.8 -0.8 0.0
C -1.6 0.4 -0.1
C -2.1 0.9 1.2
N -1.9 0.8 -1.3
H 3.4 -1.6 0.0
H 2.5 -0.4 1.0
H 3.3 0.1 -0.5
H -2.6 0.1 1.7
H -1.2 1.2 1.8
H -2.7 1.8 1.0
H 1.7 -1.4 -1.9
H -2.5 1.6 -1.3

Bond lengths, start to saddle to product (Å; atoms in order): N7–H14 1.01, 1.59, 4.17; C2–H14 2.78, 1.26, 1.08


CC/C(=N/N)OC → CC/C([O-])=N/[NH2+]C ([1,4] shift of a group)

Start (Å)
C -1.0 0.2 2.1
C -1.3 -0.1 0.7
C -0.1 -0.4 -0.1
N 0.1 -1.6 -0.6
N 1.3 -1.7 -1.3
O 0.8 0.6 -0.2
C 0.7 1.3 -1.4
H -0.3 1.1 2.2
H -0.6 -0.6 2.6
H -1.9 0.5 2.7
H -1.8 0.7 0.2
H -2.0 -1.0 0.6
H 2.0 -1.1 -1.0
H 1.5 -2.7 -1.3
H 1.5 2.1 -1.4
H -0.3 1.9 -1.4
H 0.8 0.7 -2.3

Saddle point (Å), 51.0 kcal/mol above the start
C -1.3 0.1 2.3
C -1.4 -0.2 0.8
C -0.0 -0.3 0.2
N 0.3 -1.6 -0.3
N 1.4 -1.5 -1.0
O 0.8 0.6 0.1
C 0.9 1.3 -2.1
H -0.7 1.1 2.4
H -0.8 -0.6 2.9
H -2.3 0.3 2.7
H -1.9 0.6 0.3
H -1.9 -1.1 0.7
H 2.0 -0.7 -0.9
H 1.8 -2.4 -1.4
H 2.0 1.4 -2.3
H 0.4 2.2 -1.7
H 0.3 0.6 -2.6

Product (Å), -6.9 kcal/mol from the start
C -1.3 0.4 2.5
C -1.5 0.3 1.0
C -0.2 0.2 0.3
N -0.0 -0.8 -0.5
N 1.3 -0.7 -1.1
O 0.7 1.1 0.4
C 1.2 -0.4 -2.6
H -0.7 1.3 2.7
H -0.8 -0.5 2.9
H -2.2 0.5 3.1
H -2.0 1.2 0.7
H -2.1 -0.6 0.8
H 1.6 0.2 -0.6
H 1.8 -1.5 -0.9
H 2.2 -0.3 -3.0
H 0.6 0.5 -2.7
H 0.6 -1.2 -3.0

Changing bonds at start, saddle and product (Å; atoms numbered as listed): O6–C7 1.43, 2.38, 3.40; N5–C7 3.13, 3.11, 1.47


C[S-].FCCl → CSCF.[Cl-] (substitution at carbon)

Start (Å)
C -0.4 -0.7 -1.4
F -0.4 -0.7 -2.8
Cl -1.3 -2.2 -0.9
H -0.9 0.1 -1.0
H 0.6 -0.8 -1.1
C 0.4 0.8 1.5
S 0.9 1.8 0.1
H -0.1 -0.1 1.2
H 1.2 0.6 2.2
H -0.4 1.4 2.1

Saddle point (Å), 9.6 kcal/mol above the start
C -0.4 -0.5 -1.2
F -0.3 -0.2 -2.5
Cl -1.6 -2.4 -1.3
H -1.2 -0.0 -0.6
H 0.4 -1.0 -0.7
C 0.6 0.8 1.4
S 0.9 1.4 -0.3
H 0.2 -0.2 1.4
H 1.5 0.8 2.0
H -0.2 1.4 1.9

Product (Å), -30.1 kcal/mol from the start
C -0.2 0.2 -1.3
F 0.0 0.7 -2.6
Cl -1.0 -2.7 0.3
H -1.2 0.5 -1.0
H -0.0 -0.9 -1.3
C 0.3 0.4 1.3
S 1.0 1.0 -0.2
H 0.1 -0.7 1.2
H 1.1 0.6 2.1
H -0.6 1.0 1.6

Changing bonds at start, saddle and product (Å; atoms numbered as listed): C1–Cl3 1.80, 2.20, 3.44; C1–S7 3.29, 2.52, 1.81